Loss of methanol: 12 computed examples (electronic energies, gas phase; products apart; closed-shell steps only; machine-learned potential, ±0.6 kcal/mol)

reaction energy, barrier in kcal/mol
CO[C@@H](CN)[C@H](F)CF → CO.N/C=C\C(F)CF: 12.9, 72.0
CONC/C(O)=C/SC → CO.CS/C=C(\O)C=N: -20.0, 59.7
CO[C@@H]1CC/C(=C\O)[C@H]1C → CC1C=CC/C1=C\O.CO: 17.1, 71.5
COC(C)(C)N → CC(C)=N.CO: 14.7, 53.6
CCO/C(=C\Br)OC → CCOC#CBr.CO: 49.7, 78.7
C=NC(CC)OC → C=N/C=C\C.CO: 17.4, 67.7
C=NCC(C)(C)OC → C=NCC(=C)C.CO: 18.6, 68.0
C=C(ON)C(C)(CN)OC → C=C(CN)C(=C)ON.CO: 16.9, 70.1
COC/C=C(\N)NO → C=CC(=N)NO.CO: 6.8, 32.0
COC(Cl)(CN)CF → CO.N/C=C(\Cl)CF: 14.0, 79.1
CC/C(C)=C/C(C)OC → CC=C=C(C)CC.CO: 27.4, 78.0
C=CC(OC)OC/C=C\Cl → C=C=COC/C=C\Cl.CO: 33.8, 78.6